Calculated reaction energies (gas phase, electronic energies; relative to separate molecules; products apart, ions in contact; closed-shell steps only)

NC[SiH2:3][C:2](N)(Cl)/C=C(/N)N=[CH2:1]>>NC[SiH2:3][CH2:1]/N=C(N)\C=[C:2](/N)Cl
broken C2–Si3; formed C1–Si3
reaction energy -11.5 ± 0.8 kcal/mol

C=N/C(N)=[CH:1]\[C:2]([SiH2]CN)([NH2:3])[Cl:4]>>C=NC(=[NH2+])[CH2:1][C:2]([SiH2]CN)=[NH:3].[Cl-:4]
broken C2–Cl4, N3–H5; formed C1–H5
reaction energy +2.3 ± 0.8 kcal/mol

C=N/C(N)=C\C(N)(Cl)[SiH2:1][CH2:2][NH2:3]>>C=N/C(N)=C\C(N)(Cl)[SiH3:1].[CH2:2]=[NH:3]
broken Si1–C2, N3–H4; formed Si1–H4
reaction energy +26.0 ± 0.8 kcal/mol


CCC[C:1]1(N)O[N:2]1CN>>CCC[C:1](=[NH2+])O[N-:2]CN
broken C1–N2
reaction energy +24.0 ± 0.6 kcal/mol

CCCC1(N)[O:1][N:2]1[CH2:3]N>>CCCC(N)([OH:1])/[N:2]=[CH:3]/N
broken O1–N2, C3–H4; formed O1–H4
reaction energy -53.4 ± 0.6 kcal/mol


N#C[S:1][N:2]=[NH:3].OC1CNCO1>>N#C[SH:1].OC1CNCO1.[N:2]#[N:3]
broken S1–N2, N3–H4; formed S1–H4
reaction energy -59.6 ± 0.8 kcal/mol

C1NCC([OH:1])O1.N=NS[C:3]#[N:2]>>N=NS[C:3]([O:1]C1CNCO1)=[NH:2]
broken O1–H4; formed O1–C3, H4–N2
reaction energy -13.7 ± 0.8 kcal/mol


NN[C@H]1C=C=CC2=C(Cl)[NH:1][C@H:2]21>>NNC1C=C=CC(C(Cl)=[NH:1])=[CH:2]1
broken N1–C2
reaction energy -20.7 ± 0.8 kcal/mol


C=C[O:1][C:2](C#CC)=[NH:3]>>C=C[OH:1].CC#C[C:2]#[N:3]
broken O1–C2, N3–H4; formed O1–H4
reaction energy +6.0 ± 0.6 kcal/mol

C=COC(C#C[CH3:2])=[NH:1]>>C=COC(=C=C=[CH2:2])[NH2:1]
broken C2–H3; formed N1–H3
reaction energy +21.1 ± 0.6 kcal/mol


CCC[N:1]([NH2:2])[CH2:3]C>>CCC/[N:1]=[CH:3]/C.[NH3:2]
broken N1–N2, C3–H4; formed N2–H4
reaction energy -14.2 ± 0.5 kcal/mol


C/C(=[C:1](\C)CC(C)C)[NH:2]N>>C/C([CH:1](C)CC(C)C)=[N:2]\N
broken N2–H3; formed C1–H3
reaction energy -11.9 ± 0.7 kcal/mol

C/C(=C(\C)[NH:3]N)[CH2:1][CH:2](C)C>>CC(/C(C)=[N:3]/N)=[CH2:1].C[CH2:2]C
broken C1–C2, N3–H4; formed C2–H4
reaction energy +7.4 ± 0.7 kcal/mol


CC(S)(CO)[N:1]1[O:2][CH2:3][S:4]1>>CC(S)(CO)[N:1]=[S:4].[O:2]=[CH2:3]
broken N1–O2, C3–S4
reaction energy -11.9 ± 2.1 kcal/mol